Computed reactions and their energies (gas phase, electronic energies; products apart; closed-shell steps only; ±3 kJ/mol)

**O=C(CCC(F)(F)F)OO**
- OC1(CCC(F)(F)F)OO1: ΔE 62 kJ/mol
- OO/C(O)=C\CC(F)(F)F: ΔE 109 kJ/mol  ([1,3] hydrogen shift)
- O=C(CC(F)(F)CF)OO: ΔE 61 kJ/mol
**BCOC#COC**
- CO[C]C1BCO1: ΔE 11 kJ/mol
- B=C.COC=C=O: ΔE -15 kJ/mol
- BCOC(C)=C=O: ΔE -182 kJ/mol  ([1,3] shift of a group)